Lowest calculated barriers found (gas phase, electronic energies; products apart; closed-shell steps only; from a machine-learned potential, ±3 kJ/mol)

**CC[C@@]1(Br)CNN[C@@H]1N**

| product | barrier (kJ/mol) | reaction energy (kJ/mol) |
|---|---|---|
| Br.CCC1=CNNC1N | 186 | 74 |
| Br.C/C=C1/CNNC1N | 190 | 88 |
| CC[C@@H]1[C@H](Br)NN[C@@H]1N | 231 | -6 |
| CCC1(Br)C=NNC1.N | 245 | 23 |
| CCC(Br)CN/N=C\N | 283 | 0 |
| CCC(Br)CNNC=N | 409 | 23 |

**CC(Cl)(C#CC#CF)C1=CC1**

| product | barrier (kJ/mol) | reaction energy (kJ/mol) |
|---|---|---|
| C[C@@]1(Cl)C2=C=C=C(F)[C@@H]3C[C@]231 | 153 | 22 |